Calculated reactions, lowest barriers found (gas phase, no zero-point energy; reactants and products apart; closed-shell steps only; ±0.8 kcal/mol)

C=CC(=C)OC.O=C(F)Cc1ccc(F)cc1

| product | barrier (kcal/mol) | reaction energy (kcal/mol) | kind |
|---|---|---|---|
| C=CC(C)(OC)O/C(F)=C/c1ccc(F)cc1 | 35 | 8 | addition |
| C=C(CCO/C(F)=C/c1ccc(F)cc1)OC | 45 | 8 | addition |

OC([SiH3])Cl

| product | barrier (kcal/mol) | reaction energy (kcal/mol) | kind |
|---|---|---|---|
| OC[SiH2]Cl | 38 | -35 |  |
| Cl.O=C[SiH3] | 39 | 15 | loss of hydrogen chloride |
| Cl.OC=[SiH2] | 60 | 38 | loss of hydrogen chloride |
| ClC1O[SiH2]1.[H][H] | 66 | 25 | loss of hydrogen |
| O=C([SiH3])Cl.[H][H] | 91 | 17 | loss of hydrogen |

CCO.O=C(O)CCC(=O)F

| product | barrier (kcal/mol) | reaction energy (kcal/mol) | kind |
|---|---|---|---|
| CCOC(O)(F)CCC(=O)O | 39 | -9 | addition |
| CCO.O=C(O)C/C=C(/O)F | 40 | 25 | hydrogen shift, carried by another molecule |

CC(=O)CCC(=O)F.FB(F)F

| product | barrier (kcal/mol) | reaction energy (kcal/mol) | kind |
|---|---|---|---|
| C/C(CC=C=O)=[O+]/[B-](F)(F)F.F | 59 | 22 |  |

BC1=C(C)CO1.C/N=c1/onc(F)s1

| product | barrier (kcal/mol) | reaction energy (kcal/mol) | kind |
|---|---|---|---|
| B[C@@H]1OC[C@@]1(C)[C@@]1(N=C)ON=C(F)S1 | 28 | -10 | addition |
| C=C1CO[C@@]12[BH2-][O+]1/C(=N/C)S[C@H](F)N12 | 38 | -5 |  |

C=COC.CC(C)(C)CC(=O)F

| product | barrier (kcal/mol) | reaction energy (kcal/mol) | kind |
|---|---|---|---|
| COC(C)O/C(F)=C\C(C)(C)C | 40 | 7 | addition |